Lowest calculated barriers found (electronic energies, gas phase; relative to separate molecules; ±0.8 kcal/mol)

Start: C=C=NN=C=O.CC1=CC12CS2
  CC1=C2CS/C(=N\N=C=O)CC12   activation energy 11 kcal/mol   reaction energy -60 kcal/mol
  C=C1SCC2=C(C)C2N1N=C=O   activation energy 13 kcal/mol   reaction energy -45 kcal/mol